Partners for C=C=CCO: lowest calculated barriers found (electronic energies, gas phase; reactants and products apart; closed-shell steps only)

| partner | products | barrier (kcal/mol) | reaction energy (kcal/mol) |
|---|---|---|---|
| formaldehyde oxide | C=C=CCOCOO | -2.0 ± 0.3 | -48.3 ± 0.3 |
| dimethylborane | CB(C)C/C=C\CO | 2.8 ± 0.6 | -44.3 ± 0.6 |
| nitrone | CN1C/C(=C/CO)CO1 | 13.1 ± 0.6 | -40.9 ± 0.7 |
| formonitrile oxide | C=C1C=NOC1CO | 14.0 ± 0.6 | -62.1 ± 0.6 |
| phosphaethene | CPCC#CCO | 16.9 ± 0.5 | -29.1 ± 0.5 |
| cyclopentadiene | C=C1[C@@H](CO)[C@@H]2C=C[C@H]1C2 | 19.2 ± 0.4 | -39.6 ± 0.4 |
| isoprene | C=C1CC=C(C)CC1CO | 23.6 ± 0.5 | -55.7 ± 0.4 |
| 1-methoxybutadiene | C=C1CC=C[C@@H](OC)[C@H]1CO | 23.7 ± 0.4 | -52.2 ± 0.4 |
| 1,3-butadiene | OC/C=C1/CC=CCC1 | 24.4 ± 0.4 | -54.7 ± 0.4 |
| 2-methoxybutadiene | COC1=CCC/C(=C\CO)C1 | 25.8 ± 0.4 | -55.2 ± 0.5 |
| pyridine | C=C1[C@@H](CO)[C@@H]2C=C[C@H]1N=C2 | 29.1 ± 0.8 | -18.4 ± 0.8 |
| boron trifluoride | C=C(F)C(CO)B(F)F | 33.4 ± 0.6 | +5.2 ± 0.6 |
| methanethiol | CSC/C=C\CO | 39.7 ± 2.1 | -33.8 ± 0.5 |
| ethanol | C=C(CCO)OCC | 47.4 ± 0.4 | -33.4 ± 0.4 |
| water | C/C(O)=C\CO | 54.7 ± 0.3 | -30.3 ± 0.3 |
| trimethylamine | C=C=CCOC.CNC | 75.7 ± 0.7 | +6.4 ± 0.6 |